Calculated relative energies of isomers, kJ/mol (electronic energies, gas phase; best shapes found; from a machine-learned potential)

| isomer | energy |
|---|---|
| C=CC1=CNB[SiH2]1 | 0 |
| C/C=C1\C=NB[SiH2]1 | 100 ± 2 |
| CCC1=CN2B[SiH]12 | 165 ± 2 |
| CCC1=CN=B[SiH2]1 | 171 ± 3 |
| C/C=C1\CN2B[SiH]12 | 180 ± 2 |
| B=[N+]=C/C([SiH2-])=C\C | 262 ± 9 |
| CC1C2=CN1B[SiH2]2 | 419 ± 2 |

---

| isomer | energy |
|---|---|
| C[C@H]1COC[C@@H]1CF | 0 |
| C[C@H]1COC[C@H]1CF | 3 ± 2 |
| C=C(CF)C(O)CC | 30 ± 2 |
| C=C(CF)C(C)CO | 37 ± 2 |
| C[C@H]1CO[C@]1(C)CF | 50 ± 2 |
| C[C@H]1CO[C@@]1(C)CF | 53 ± 2 |
| C[C@H]1[C@H](O)[C@]1(C)CF | 55 ± 2 |

---

| isomer | energy |
|---|---|
| CC[C@H]1C(=O)[C@@H]1C(C)=O | 0 |
| CCC1C=C(OC)C1=O | 22 ± 2 |
| CC/C=C/C(=C=O)OC | 74 ± 2 |
| CC/C=C\C(=C=O)OC | 82 ± 2 |
| C/C=C/CC(=C=O)OC | 84 ± 2 |
| C/C=C\CC(=C=O)OC | 87 ± 2 |
| COC1=C[C@H]2CC[C@@]12O | 107 ± 2 |

---

| isomer | energy |
|---|---|
| CS/C=C(\C)CC(Cl)CC=O | 0 |
| CS[C@H]1OCC[C@@H](Cl)C=C1C | 11 ± 3 |
| CS/C=C(C)\C=C(\Cl)CCO | 41 ± 3 |
| COCCC(Cl)/C=C(/C)C=S | 77 ± 3 |

---

| isomer | energy |
|---|---|
| N=C1PC[C@H]2C[C@@H]12 | 0 |
| N#CPCC1CC1 | 3 ± 2 |
| C1CC2CPC2=N1 | 27 ± 2 |
| C1#P(CC2CC2)N1 | 231 ± 2 |

---

| isomer | energy |
|---|---|
| C/C(=C/[SiH](C)C)N=N | 0 |
| CC1=NNC1[SiH](C)C | 30 ± 2 |
| C/C(C=[Si](C)C)=N/N | 51 ± 2 |